Loss of formic acid, calculated (electronic energies, gas phase; products apart; closed-shell steps only)

barrier, reaction energy in kcal/mol
COC(O)N(C)C → CN(C)C.O=CO: 67.2 ± 0.5, -3.6 ± 0.5
CC(C)C(C)(N)OC=O → C=C(N)C(C)C.O=CO: 26.6 ± 0.6, 17.0 ± 0.6
NNC(N)OC=O → N=CNN.O=CO: 13.1 ± 0.5, 7.6 ± 0.5
CC(N)C(C)(C)OC=O → C=C(C)C(C)N.O=CO: 43.4 ± 0.6, 16.4 ± 0.6
CC(C)C(C)(N)OC=O → CC(=N)C(C)C.O=CO: 17.7 ± 0.7, 13.0 ± 0.6
CCOC(O)OC → CCOC.O=CO: 73.4 ± 0.3, 0.9 ± 0.3
CC(C)C(C)(N)OC=O → CC(C)=C(C)N.O=CO: 27.3 ± 0.6, 16.5 ± 0.6